Isomers, calculated energies in kcal/mol (electronic energies, gas phase; best shapes found; ±0.6 kcal/mol)

| isomer | energy |
|---|---|
| CO/C(=N\SC)C(C)CN | 0.0 |
| C=CC(C)(OC)N(N)SC | 35.0 |
| CO[C@]1(N(N)SC)C[C@H]1C | 39.7 |

| isomer | energy |
|---|---|
| C/C=C1/CC(Cl)=NC(=O)O1 | 0.0 |
| C[C@H]1C(=O)C[C@@]1(Cl)N=C=O | 2.3 |
| C/C=C1/C=C(Cl)N=C(O)O1 | 2.6 |
| C/C=C(O)/C=C(/Cl)N=C=O | 5.9 |
| C=C[C@]12C[C@@]1(Cl)NC(=O)O2 | 11.0 |
| C=C[C@]12CC(Cl)=N[C@@]1(O)O2 | 27.2 |

| isomer | energy |
|---|---|
| CC(=O)C(F)CC=O | 0.0 |
| C=C1O[C@H](O)C[C@@H]1F | 5.1 |
| C=C(OC=O)C(C)F | 5.6 |
| C=C(O)C(F)CC=O | 11.6 |

| isomer | energy |
|---|---|
| CSSCC(N)=O | 0.0 |
| CSSCC(=N)O | 11.7 |
| CSS/C=C(\N)O | 18.7 |

| isomer | energy |
|---|---|
| CN/C=C(/N)C(C)=O | 0.0 |
| C/N=C/C(N)=C(/C)O | 3.6 |
| CNCC(=N)C(C)=O | 4.6 |
| CN/C=C1/NC1(C)O | 38.4 |
| CN[C@H]1C(=N)[C@]1(C)O | 43.9 |
| CN/[C-]=C(/[NH3+])C(C)=O | 47.2 |

| isomer | energy |
|---|---|
| O=C1C[SiH2]C=C1Br | 0.0 |
| O=C1[SiH2]CC=C1Br | 9.7 |
| O=C[C@]1(Br)[C@H]2C[Si@H]21 | 38.9 |
| O=C=C(Br)C1C[SiH2]1 | 45.7 |